Loss of methylamine, calculated reaction energy and barrier (electronic energies, gas phase; products apart; closed-shell steps only; ±0.03 eV)

(reaction energy, barrier; eV)
- CNC(C)(N)C(C)C → CC(=N)C(C)C.CN: 0.55, 2.32
- CNC(N)C(N)=C=S → CN.N=CC(N)=C=S: 0.62, 2.51
- CNC(C)C(C)(C)NC → C=CC(C)(C)NC.CN: 0.86, 3.13
- CC/C=C(\C)C(C)(O)NC → CC/C=C(\C)C(C)=O.CN: 0.23, 1.66
- CNC1(C)CCOC1 → CC1=CCOC1.CN: 0.75, 3.00
- CN[C@@]1(O)C[C@H](O)C(=S)O1 → CN.O=C1CC(O)C(=S)O1: 0.48, 1.63
- CNN(CPC=C=S)PN → CN.NP/N=C/PC=C=S: -0.14, 2.56
- CNC(C)C(C)(C)NC → C=C(C)C(C)NC.CN: 0.79, 3.11
- CNC(C)(C)N → CC(C)=N.CN: 0.59, 2.37
- CN[C@@H](O)[C@H](C)Cl → CC(Cl)C=O.CN: 0.78, 1.61